[1,3] shift of a group, calculated (gas phase, electronic energies; closed-shell steps only)

(barrier, reaction energy; kcal/mol)
C=C/N=C(\CC)SCF | C=CN(CF)C(=S)CC | 57.7 ± 0.7 | -6.9 ± 0.6
C=C(S)C1(N)CS1 | NC1=C(S)CSC1 | 28.9 ± 0.5 | -20.2 ± 0.5
C#C[C@@H]1OCC[C@@H]1N | NC1C=C=COCC1 | 64.8 ± 0.6 | 11.1 ± 0.6
O=NC#CC(F)(F)CO | N#CC(=O)C(F)(F)CO | 70.2 ± 0.7 | -86.3 ± 0.6
C#CC(=O)OCP | O=C=C=COCP | 68.5 ± 0.5 | 5.9 ± 0.5
C=CC(=C=NCC)OC | C=CC(C#N)(CC)OC | 42.3 ± 2.1 | -30.4 ± 0.6